Calculated reaction energies (gas phase, no zero-point energy; products in contact; machine-learned potential)

O=C(C(Cc1ccccc1)[O-:2])[CH3:1] → [O-]C(C(Cc1ccccc1)[OH:2])=[CH2:1] ([1,4] hydrogen shift): broken C1–H3; formed O2–H3; ΔE -6.5 ± 0.5 kcal/mol

CC(=O)C([O-:1])[CH2:2]c1ccccc1 → CC(=O)C([OH:1])[CH-:2]c1ccccc1 ([1,3] hydrogen shift): broken C2–H3; formed O1–H3; ΔE 7.8 ± 0.5 kcal/mol

CC(=O)[CH:1](Cc1ccccc1)[O-:2] → C/C([O-])=[C:1](/Cc1ccccc1)[OH:2] ([1,2] hydrogen shift): broken C1–H3; formed O2–H3; ΔE 3.8 ± 0.5 kcal/mol

O=[C:2](C(Cc1ccccc1)[O-:3])[CH3:1] → O=[C-:2]C(Cc1ccccc1)[O:3][CH3:1] ([1,3] shift of a group): broken C1–C2; formed C1–O3; ΔE 42.4 ± 0.5 kcal/mol

O=C(C(CCl)[O-:2])[CH2:1]c1ccncc1 → [O-]/C(C(CCl)[OH:2])=[CH:1]/c1ccncc1 ([1,4] hydrogen shift): broken C1–H3; formed O2–H3; ΔE -13.6 ± 0.9 kcal/mol

O=[C:1](Cc1ccncc1)[CH:2]([O-])[CH2:3]Cl → O=[CH:2][C:1]([O-])(Cc1ccncc1)[CH2:3]Cl ([1,2] shift of a group): broken C2–C3; formed C1–C3; ΔE -1.4 ± 0.9 kcal/mol

O=C(Cc1ccn[cH:2]c1)C(CCl)[O-:1] → O=C1CC2=C[C@H:2]([N-]C=C2)[O:1][C@H]1CCl (ring closure (ring of 7)): formed O1–C2; ΔE 40.9 ± 0.9 kcal/mol

O=C(Cc1ccncc1)C([O-:1])[CH2:2]Cl → O=C(Cc1ccncc1)C([OH:1])[CH-:2]Cl ([1,3] hydrogen shift): broken C2–H3; formed O1–H3; ΔE 24.9 ± 0.9 kcal/mol

O=C(Cc1ccncc1)[CH:1]([O-:2])[CH2:3][Cl:4] → O=C(Cc1ccncc1)[C:1]([OH:2])=[CH2:3].[Cl-:4] (loss of chloride): broken C1–H5, C3–Cl4; formed O2–H5; ΔE -34.6 ± 0.9 kcal/mol

O=CCC(=O)C(C[OH:2])[O-:1] → O=CCC(=O)C(C[O-:2])[OH:1] ([1,4] hydrogen shift): broken O2–H3; formed O1–H3; ΔE 2.3 ± 0.4 kcal/mol

O=C[CH2:1]C(=O)C(CO)[O-:2] → O=C(C(CO)[OH:2])/[CH:1]=C/[O-] ([1,4] hydrogen shift): broken C1–H3; formed O2–H3; ΔE -22.0 ± 0.4 kcal/mol

O=CC[C:1](=O)C(CO)[O-:2] → O=CC[C@@:1]1([O-])[C@H](CO)[O:2]1 (ring closure (ring of 3)): formed C1–O2; ΔE 10.5 ± 0.4 kcal/mol

C[C:1](=O)[CH:2](C=O)[O-:3] → C[C:1](=O)[O:3]/[CH:2]=C/[O-] ([1,2] shift of a group): broken C1–C2; formed C1–O3; ΔE -5.3 ± 0.3 kcal/mol

O=CC(C(=O)[CH3:1])[O-:2] → O=CC(C([O-])=[CH2:1])[OH:2] ([1,4] hydrogen shift): broken C1–H3; formed O2–H3; ΔE -8.4 ± 0.3 kcal/mol

O=C(C[O-:2])[CH2:1]C1CCC1 → [O-]/C(C[OH:2])=[CH:1]\C1CCC1 ([1,4] hydrogen shift): broken C1–H3; formed O2–H3; ΔE -12.2 ± 0.4 kcal/mol

O=[C:1](CC1CCC1)[CH2:2][O-:3] → O=[C:1](CC1CCC1)[O:3][CH2-:2] ([1,2] shift of a group): broken C1–C2; formed C1–O3; ΔE 23.3 ± 0.4 kcal/mol

O=C(CC1CCC1)[CH2:1][O-:2] → [O-]/C(CC1CCC1)=[CH:1]/[OH:2] ([1,2] hydrogen shift): broken C1–H3; formed O2–H3; ΔE 3.4 ± 0.4 kcal/mol

O=C(CC1C[CH2:2][CH2:3]1)C[O-:1] → O=C1CC(C[CH2-:2])[CH2:3][O:1]C1 ([1,7] shift of a group): broken C2–C3; formed O1–C3; ΔE 21.1 ± 0.5 kcal/mol

O=C(C[O-:1])C[CH:2]1CC[CH2:3]1 → O=C1C[O:1][CH:2](CC[CH2-:3])C1 (rearrangement): broken C2–C3; formed O1–C2; ΔE 26.0 ± 0.5 kcal/mol

O=[C:1](C[O-:2])C[CH:3]1CC[CH2:4]1 → [O-][C@@:1]12C[O:2][CH2:4]CC[C@@H:3]1C2 (rearrangement): broken C3–C4; formed C1–C3, O2–C4; ΔE 11.1 ± 0.4 kcal/mol

Cc1ccc([CH2:1]C(=O)C[O-:2])cc1 → Cc1ccc(/[CH:1]=C(\[O-])C[OH:2])cc1 ([1,4] hydrogen shift): broken C1–H3; formed O2–H3; ΔE -20.7 ± 0.5 kcal/mol

Cc1cc[c:3]([CH2:1]C(=O)C[O-:2])cc1 → Cc1cc[c:3]([O:2]CC([O-])=[CH2:1])cc1 ([1,4] shift of a group): broken C1–C3; formed O2–C3; ΔE 4.8 ± 0.5 kcal/mol

Cc1ccc(C[C:1](=O)[CH2:2][O-:3])cc1 → Cc1ccc(C[C:1](=O)[O:3][CH2-:2])cc1 ([1,2] shift of a group): broken C1–C2; formed C1–O3; ΔE 24.4 ± 0.5 kcal/mol

Cc1ccc(CC(=O)[CH2:1][O-:2])cc1 → Cc1ccc(C/C([O-])=[CH:1]\[OH:2])cc1 ([1,2] hydrogen shift): broken C1–H3; formed O2–H3; ΔE 3.7 ± 0.5 kcal/mol

Cc1ccc([CH2:1][C:2](=O)C[O-:3])cc1 → Cc1ccc([CH2:1][O:3]C[C-:2]=O)cc1 ([1,3] shift of a group): broken C1–C2; formed C1–O3; ΔE 40.7 ± 0.5 kcal/mol

Cc1cc[c:3]([CH2:1]C(=O)C[O-:2])cc1 → Cc1cc[c-:3]cc1.O=C1C[O:2][CH2:1]1 (fragmentation): broken C1–C3; formed C1–O2; ΔE 66.3 ± 0.5 kcal/mol